Computed reactant, transition state and product (gas phase, no zero-point energy; machine-learned potential, ±0.7 kcal/mol)

C[C@](F)(CS)O[C@H](O)CN → CC(O)(F)CS.NCC=O

Start (Å)
C -1.4 -2.1 0.1
C -0.6 -1.0 0.8
F 0.3 -1.6 1.6
C -1.5 -0.1 1.6
S -0.8 0.9 2.9
O 0.1 -0.4 -0.3
C 0.9 0.7 0.0
O 0.2 1.9 -0.0
C 2.0 0.8 -1.1
N 1.3 1.1 -2.3
H -2.2 -1.7 -0.5
H -0.7 -2.7 -0.5
H -1.8 -2.7 0.9
H -2.2 -0.8 2.1
H -2.1 0.5 0.9
H -0.5 2.0 2.1
H 1.3 0.6 1.0
H 0.1 2.1 -1.0
H 2.5 -0.2 -1.1
H 2.7 1.5 -0.8
H 2.0 1.4 -3.0
H 0.8 0.3 -2.7

Saddle point (Å), 33.0 kcal/mol above the start
C -1.2 -2.0 -0.4
C -0.7 -0.9 0.5
F 0.4 -1.4 1.2
C -1.7 -0.5 1.6
S -1.3 0.9 2.6
O -0.3 0.2 -0.2
C 1.0 1.3 0.4
O 0.7 2.4 0.1
C 2.0 0.7 -0.6
N 1.4 1.1 -1.9
H -2.1 -1.6 -1.0
H -0.4 -2.3 -1.0
H -1.5 -2.8 0.2
H -1.9 -1.3 2.2
H -2.7 -0.3 1.0
H -1.2 1.8 1.7
H 1.1 0.9 1.4
H 1.1 2.1 -1.6
H 2.1 -0.4 -0.6
H 3.0 1.2 -0.5
H 2.0 1.1 -2.7
H 0.6 0.5 -1.9

Product (Å), 2.3 kcal/mol from the start
C -1.5 -2.4 -1.2
C -0.9 -1.2 -0.5
F 0.4 -1.7 0.1
C -1.8 -0.8 0.7
S -1.2 0.6 1.7
O -0.7 -0.2 -1.4
C 1.7 2.1 1.6
O 1.2 3.2 1.4
C 2.1 1.2 0.5
N 1.4 1.5 -0.8
H -2.4 -2.2 -1.7
H -0.8 -2.7 -2.0
H -1.6 -3.3 -0.5
H -1.8 -1.7 1.4
H -2.8 -0.6 0.3
H -1.4 1.5 0.7
H 2.0 1.9 2.6
H 1.3 2.5 -0.8
H 1.8 0.2 0.8
H 3.2 1.2 0.4
H 2.0 1.3 -1.6
H -0.0 0.4 -1.0

Bond lengths, start to saddle to product (Å; atoms in order): O6–C7 1.42, 1.83, 4.48; O8–H18 0.97, 1.82, 2.23; N10–H22 1.01, 1.03, 1.84; O6–H22 2.63, 1.91, 0.98; N10–H18 2.10, 1.05, 1.01


CCSCC(=N)C(C)O → CCSC[C@@]1(N)O[C@@H]1C

Start (Å)
C -3.0 0.6 -0.5
C -2.1 0.4 0.7
S -1.3 -1.2 0.9
C -0.2 -1.1 -0.5
C 0.8 0.1 -0.4
N 0.7 1.1 -1.2
C 1.8 0.2 0.7
C 2.7 -1.0 0.6
O 2.5 1.4 0.7
H -3.8 -0.2 -0.5
H -2.4 0.5 -1.4
H -3.5 1.5 -0.5
H -2.7 0.5 1.6
H -1.4 1.2 0.8
H 0.4 -2.0 -0.5
H -0.7 -1.0 -1.5
H 0.0 1.0 -2.0
H 1.2 0.1 1.6
H 2.2 -2.0 0.8
H 3.2 -1.0 -0.4
H 3.5 -0.9 1.4
H 2.2 1.9 -0.1

Saddle point (Å), 43.1 kcal/mol above the start
C -2.7 1.1 -0.3
C -1.9 0.7 0.9
S -1.6 -1.0 1.1
C -0.5 -1.4 -0.4
C 0.6 -0.5 -0.4
N 0.7 0.4 -1.3
C 1.6 -0.3 0.8
C 3.0 -0.6 0.4
O 1.4 1.1 1.0
H -3.7 0.6 -0.3
H -2.2 0.8 -1.3
H -2.9 2.2 -0.4
H -2.4 1.0 1.8
H -0.9 1.2 0.9
H -0.2 -2.4 -0.2
H -1.1 -1.4 -1.3
H 0.0 0.5 -2.1
H 1.3 -0.9 1.6
H 3.1 -1.7 0.1
H 3.4 -0.0 -0.5
H 3.7 -0.4 1.2
H 1.4 1.2 -1.1

Product (Å), 13.7 kcal/mol from the start
C -3.1 1.1 0.2
C -2.0 0.7 1.2
S -1.5 -1.0 1.0
C -0.6 -1.0 -0.6
C 0.8 -0.4 -0.6
N 1.3 -0.4 -1.9
C 1.7 -0.4 0.6
C 3.2 -0.4 0.5
O 1.0 0.8 0.2
H -4.0 0.4 0.3
H -2.8 1.0 -0.8
H -3.4 2.1 0.4
H -2.4 0.8 2.2
H -1.2 1.4 1.1
H -0.5 -2.0 -0.9
H -1.2 -0.4 -1.3
H 0.7 0.0 -2.5
H 1.2 -0.9 1.5
H 3.5 -1.5 0.5
H 3.5 0.1 -0.4
H 3.6 0.1 1.4
H 2.3 -0.0 -1.9

Changing bonds at start, saddle and product (Å; atoms numbered as listed): O9–H22 0.97, 2.19, 2.61; C5–O9 2.40, 2.22, 1.44; N6–H22 1.96, 1.02, 1.01